Loss of formaldehyde: 6 computed examples (gas phase, no zero-point energy; products apart; closed-shell steps only; from a machine-learned potential, ±0.6 kcal/mol)

reaction energy, barrier in kcal/mol
- CC(C=C=N)CO → C/C=C/C=N.C=O: 10.5, 50.7
- C[C@@H](SCCO)[C@@H](O)Cl → C=O.CS[C@H](C)[C@@H](O)Cl: 19.6, 93.0
- CO[C@@](CCl)(N=C=O)[C@@H](O)S → C=O.O=C/N=C(/CCl)C(O)S: 28.9, 63.1
- CC(C=C=N)CO → C=O.CC1C=C1N: 45.7, 77.9
- C=C1N=C(Cl)C1(C#CCl)CO → C=O.CC1=NC(Cl)=C1C#CCl: 42.8, 61.3
- COC1(S)C=C1 → C=O.SC1=CC1: 11.5, 45.7